[R]CC(=O)F with methyl vinyl ether: calculated barriers for 5 substituents R (electronic energies, gas phase; relative to separate molecules; lowest routes found; from a machine-learned potential, ±0.8 kcal/mol)

R = trifluoromethoxy: C=COC.O=C(F)COC(F)(F)F → COC(F)CC(=O)COC(F)(F)F

barrier, kcal/mol
C=COC.O=C(F)CBr → COC(F)CC(=O)CBr: 29.0
C=COC.O=C(F)COC(F)(F)F → COC(F)CC(=O)COC(F)(F)F: 31.0
C=COC.NC(=O)CC(=O)F → COC(F)CC(=O)CC(N)=O: 34.6
C=COC.COC(=O)CC(=O)F → COC(=O)CC(=O)CC(F)OC: 35.1
C=COC.CC(=O)F → COC(F)CC(C)=O: 36.7